Calculated reactions, lowest barriers found (electronic energies, gas phase; reactants and products apart; closed-shell steps only)

reactant: N#CC(N)=C1CC1
product: N=C=C1CC1.[C-]#[NH+]
reaction energy: +2.14 ± 0.02 eV
barrier: 3.12 ± 0.02 eV

reactant: N#CC(N)=C1CC1
product: N=C=C(N)C1=CC1
reaction energy: +1.89 ± 0.02 eV
barrier: 3.22 ± 0.02 eV

reactant: N#CC(N)=C1CC1
product: C=C/C=C(/N)C#N
reaction energy: -0.89 ± 0.02 eV
barrier: 3.34 ± 0.09 eV

reactant: BNC.C1OC2(CO2)O1
product: CNBOCC1OCO1
reaction energy: -2.65 ± 0.03 eV
barrier: 1.10 ± 0.03 eV

reactant: BNC.C1OC2(CO2)O1
product: C[NH+]1[BH2-]OC2(CO2)OC1
reaction energy: -1.70 ± 0.03 eV
barrier: 1.75 ± 0.03 eV

reactant: [BH3-][O+](C)C(=O)/C=C\C#N
product: BOC.C=CC#N.[C-]#[O+]
reaction energy: -0.89 ± 0.03 eV
barrier: 1.71 ± 0.03 eV

reactant: [BH3-][O+](C)C(=O)/C=C\C#N
product: BOC.N=C=CC=C=O
reaction energy: +0.21 ± 0.03 eV
barrier: 2.17 ± 0.03 eV

reactant: [BH3-][O+](C)C(=O)/C=C\C#N
product: BOC(=O)/C=C\C#N.C
reaction energy: -1.73 ± 0.03 eV
barrier: 2.44 ± 0.03 eV

reactant: C=CC(Br)C#CCCl
product: Br.C=CC=C=C=CCl
reaction energy: +0.90 ± 0.03 eV
barrier: 2.13 ± 0.03 eV

reactant: C=CC(Br)C#CCCl
product: C[C@H]1C(=C=CCl)[C@H]1Br
reaction energy: +0.62 ± 0.02 eV
barrier: 2.41 ± 0.02 eV

reactant: C=CC(Br)C#CCCl
product: C=C=C1[C@H](Br)[C@@H]1CCl
reaction energy: +0.55 ± 0.02 eV
barrier: 2.73 ± 0.03 eV

reactant: C=CC(Br)C#CCCl
product: C#C.ClCC=C=CBr
reaction energy: +1.68 ± 0.02 eV
barrier: 3.08 ± 0.02 eV

reactant: C=CC(Br)C#CCCl
product: C/C=C(/Br)C#CCCl
reaction energy: -0.21 ± 0.02 eV
barrier: 3.50 ± 0.02 eV

reactant: C[C@H]1CC[C@H](C)C1=N
product: CC1=C(N)C(C)CC1
reaction energy: +0.05 ± 0.02 eV
barrier: 3.27 ± 0.02 eV

reactant: C[C@H]1CC[C@H](C)C1=N
product: C=CC(C)C(=N)CC
reaction energy: +0.82 ± 0.02 eV
barrier: 3.78 ± 0.09 eV

reactant: CN1C(=O)C1(C)N
product: C/N=C(\[O-])C(C)=[NH2+]
reaction energy: -0.46 ± 0.02 eV
barrier: 0.15 ± 0.02 eV